Computed reactions, easiest found (electronic energies, gas phase; reactants and products apart; closed-shell steps only)

# Cl/N=C/C1OO1

| product | barrier (kcal/mol) | reaction energy (kcal/mol) | kind |
|---|---|---|---|
| O=C(O)/C=N/Cl | 30.7 ± 2.4 | -88.4 ± 0.4 |  |

# N#Cc1ccc(CN=C=N)cc1.O

| product | barrier (kcal/mol) | reaction energy (kcal/mol) | kind |
|---|---|---|---|
| N=C=NCc1ccc(C(=N)O)cc1 | 56.1 ± 0.9 | -9.4 ± 0.9 | addition |
| N#CC1=CCC(O)(CN=C=N)C=C1 | 70.6 ± 0.9 | 17.7 ± 0.9 | addition |
| N#CC1=CC=C(CN=C=N)C(O)C1 | 72.3 ± 0.9 | 18.1 ± 0.9 | addition |
| N=C=NCC1=CC(O)C(=C=N)C=C1 | 80.0 ± 1.0 | 42.6 ± 0.9 | addition |
| N#C[C@]1(O)C=C[C@H](CN=C=N)C=C1 | 80.3 ± 0.9 | 26.2 ± 0.9 | addition |

# CC1=CC(O)CSC1=O

| product | barrier (kcal/mol) | reaction energy (kcal/mol) | kind |
|---|---|---|---|
| C=S.CC(=C=O)/C=C\O | 60.7 ± 0.7 | 57.2 ± 0.7 | retro-[4+2] cycloaddition |
| C=S.CC(=C=O)/C=C/O | 64.2 ± 0.7 | 57.4 ± 0.6 | retro-[4+2] cycloaddition |
| CC(=C=O)CC(O)C=S | 66.2 ± 0.7 | 31.0 ± 0.6 |  |
| C/C(C=O)=C/C(O)C=S | 69.4 ± 0.7 | 28.6 ± 0.6 |  |
| CC1=C[C@@H]2CS[C@@]1(O)O2 | 72.3 ± 0.6 | 12.0 ± 0.6 |  |
| C[C@@H]1C(=O)SC[C@H]2O[C@@H]12 | 73.2 ± 0.6 | 15.5 ± 0.6 |  |
| CC1=C(O)SCC(O)=C1 | 85.4 ± 2.1 | 11.8 ± 0.6 | [1,5] hydrogen shift |
| C=C1C=CCSC1=O.O | 87.4 ± 0.7 | 14.0 ± 0.6 | loss of water |
| CSC(=O)/C(C)=C\C=O | 93.9 ± 0.6 | 10.0 ± 0.6 |  |
| C=C(C)C(=O)SCC=O | 96.5 ± 0.6 | 10.9 ± 0.6 |  |